Calculated reactions, lowest barriers found (gas phase, no zero-point energy; products apart, ions in contact; closed-shell steps only; from a machine-learned potential, ±0.03 eV)

C=C(C)C[NH2+]C(C)(C)C
→ C#CC.C[NH2+]C(C)(C)C: activation energy 5.34 eV; ΔE 1.24 eV

C=C1CN2CON=C2OC1=S
→ C1SC2=C1CN1CON=C1O2: activation energy 1.58 eV; ΔE 0.49 eV
→ O=C1N2CON1CC(=C=S)C2: activation energy 1.95 eV; ΔE 0.54 eV
→ C=C1CN2OCN=C2OC1=S: activation energy 2.04 eV; ΔE -0.06 eV
→ CC(=C=S)C[n+]1conc1[O-]: activation energy 2.11 eV; ΔE -0.18 eV
→ C=C(C[n+]1cnoc1)C(=O)[S-]: activation energy 3.11 eV; ΔE 0.47 eV
→ C=C1C[N+]2=C(NO[CH-]2)OC1=S: activation energy 3.22 eV; ΔE 2.35 eV

CC(=O)OC(N)(Cl)C(C)C
→ CC(=O)OC(=N)C(C)C.Cl: activation energy 0.88 eV; ΔE 0.56 eV
→ CC(=O)O.CC(C)C(=N)Cl: activation energy 1.06 eV; ΔE 0.41 eV
→ CC(C)C(=O)Cl.CC(N)=O: activation energy 1.59 eV; ΔE 0.11 eV
→ CC(=O)C[C@@H](C)[C@@](N)(O)Cl: activation energy 4.03 eV; ΔE 0.29 eV